Computed reactions, easiest found (gas phase, electronic energies; reactants and products apart; closed-shell steps only; machine-learned potential)

N#C[C@H](Br)[C@@H]1CO1
→ CC(=O)C(Br)C#N: ΔE -111 ± 2 kJ/mol, barrier 259 ± 9 kJ/mol

* * *

FC1(S)CS1
→ FC(=S)CS: ΔE -35 ± 1 kJ/mol, barrier 132 ± 1 kJ/mol
→ F.S=C1CS1: ΔE 31 ± 1 kJ/mol, barrier 196 ± 1 kJ/mol  (loss of hydrogen fluoride)
→ FCC(=S)S: ΔE -34 ± 1 kJ/mol, barrier 266 ± 2 kJ/mol
→ CSC(F)=S: ΔE -45 ± 1 kJ/mol, barrier 297 ± 1 kJ/mol

* * *

CN1PC=C=C(Cl)C1=O
→ C=C1P=[N+](C)C([O-])=C1Cl: ΔE -111 ± 9 kJ/mol, barrier 135 ± 3 kJ/mol
→ CN1C(=O)C(Cl)C2=P1=C2: ΔE -52 ± 3 kJ/mol, barrier 187 ± 3 kJ/mol
→ CN(C=O)/P=C\C#CCl: ΔE -14 ± 3 kJ/mol, barrier 254 ± 3 kJ/mol

* * *

NCC(O)[SiH3].OCC(F)CS
→ NCC(O)[SiH2]F.OCCCS: ΔE -213 ± 3 kJ/mol, barrier 279 ± 3 kJ/mol
→ NC[C@H](O)[SiH2][C@](F)(CO)CS.[H][H]: ΔE 17 ± 3 kJ/mol, barrier 303 ± 3 kJ/mol